Computed reactions, easiest found (electronic energies, gas phase; products apart)

C[C@H](O)[C@](O)(C=N)PCl
* C[C@H](O)[C@]1(O)[C@@H](N)P1Cl, activation energy 37.7 ± 2.1 kcal/mol, ΔE 0.6 ± 0.6 kcal/mol
* CC(O)/C(C=N)=P\Cl.O, activation energy 52.5 ± 0.7 kcal/mol, ΔE 10.3 ± 0.6 kcal/mol
* C=CO.N/C=C(/O)PCl, activation energy 59.1 ± 0.6 kcal/mol, ΔE 29.4 ± 0.6 kcal/mol
* C=CC(O)(C=N)PCl.O, activation energy 73.8 ± 0.6 kcal/mol, ΔE 15.9 ± 0.6 kcal/mol